[R]C(O)C=CC=O: calculated barriers against R (gas phase, electronic energies; products apart; closed-shell steps only; lowest routes found; from a machine-learned potential)

R = chloro: O=C/C=C/C(O)Cl → C=CC=O.O=CCl

R,barrier / kcal/mol,reaction energy / kcal/mol
phenoxy,86.1 ± 0.6,5.5 ± 0.5
difluoromethyl,93.9 ± 0.6,20.8 ± 0.6
cyano,75.3 ± 2.1,19.7 ± 0.6
H,98.0 ± 0.2,18.5 ± 0.2
methoxymethyl,98.9 ± 0.4,18.4 ± 0.4
isopropyl,91.8 ± 0.4,15.0 ± 0.4
2-hydroxyethyl,93.8 ± 0.4,14.5 ± 0.4
aminomethyl,92.7 ± 0.6,16.9 ± 0.6
2-oxopropyl,95.8 ± 0.4,19.3 ± 0.4
fluoro,88.6 ± 0.5,7.4 ± 0.5
2-thienyl,87.9 ± 0.8,10.5 ± 0.8
ethyl,93.3 ± 0.3,15.3 ± 0.3
chloro,90.6 ± 0.6,11.6 ± 0.5
4-pyridyl,90.2 ± 0.8,13.8 ± 0.8
hydroxymethyl,90.5 ± 0.3,15.5 ± 0.3
cyclopropyl,88.4 ± 0.4,13.8 ± 0.4
4-cyanophenyl,92.8 ± 1.0,13.1 ± 1.0